Computed activation energies (gas phase, electronic energies; relative to separate molecules; closed-shell steps only)

CC/C=C/N=N.O/C=C/CS

| product | barrier (kcal/mol) | kind |
|---|---|---|
| CCCC(N=N)O/C=C/CS | 57.6 ± 0.8 | addition |

* * *

C=C(C)C1(Cl)CP1

| product | barrier (kcal/mol) | kind |
|---|---|---|
| CC1=C(Cl)CPC1 | 39.4 ± 2.1 | [1,3] shift of a group |
| CC1(C)P2CC21Cl | 52.1 ± 2.1 |  |
| C=C(C)C1=PC1.Cl | 52.2 ± 0.5 | loss of hydrogen chloride |